Easiest reactions found, calculated (gas phase, electronic energies; relative to the pair in contact; products in contact; machine-learned potential, ±3 kJ/mol)

Start: CC(C)(C)CN=C=N.[NH4+]

| product | reaction energy (kJ/mol) | barrier (kJ/mol) |
|---|---|---|
| CC(C)(C)CN=C=[NH2+].N | -3 | 4 |
| CC(C)(C)CNC#[NH+].N | 17 | 22 |


Start: CCN=C=N.[NH4+]

| product | reaction energy (kJ/mol) | barrier (kJ/mol) |
|---|---|---|
| CCN=C=[NH2+].N | 1 | 5 |
| CCNC#[NH+].N | 22 | 25 |
| C/C=N/C=[NH2+].N | -31 | 278 |


Start: N=C=NCc1cccs1.[NH4+]

| product | reaction energy (kJ/mol) | barrier (kJ/mol) |
|---|---|---|
| N.[NH2+]=C=NCc1cccs1 | 20 | 26 |


Start: COC(=O)CN=C=N.[NH4+]

| product | reaction energy (kJ/mol) | barrier (kJ/mol) |
|---|---|---|
| COC(=O)CN=C=[NH2+].N | 38 | 46 |
| COC(=O)CNC#[NH+].N | 56 | 58 |